Calculated reactions (electronic energies, gas phase; ±0.09 eV)

From O=N[C@@H]1[C@H]2O[C@@H]12

| product | barrier (eV) | kind |
|---|---|---|
| C1=NO[C@@H]2O[C@H]12 | 0.96 | [1,3] shift of a group |